Computed reactions, easiest found (gas phase, electronic energies; reactants and products apart; from a machine-learned potential)

reaction, barrier, reaction energy (kcal/mol)
C/N=C\SSC.ON1C=CN1>>C=N[C@H](SSC)[C@@H]1CN(O)N1,32 ± 1,-29 ± 1
BOP[C@]1(C)CC[C@@H]1NC>>BO/P=C(\C)CCCNC,54 ± 2,-6 ± 1
BOP[C@]1(C)CC[C@@H]1NC>>BOPC1(C)C=CC1.CN,77 ± 1,+25 ± 1
BOP[C@]1(C)CC[C@@H]1NC>>BOPC(C)(/C=N/C)CC,89 ± 1,-9 ± 1
CO[C@]1(C)[C@H]2C[C@@H]1N=N2>>CO[C@]1(C)C=NN2C[C@H]21,43 ± 2,-5 ± 1
N=C=C=C(C#CCl)N=O>>N=C=C1ON=C1C#CCl,29 ± 2,-10 ± 1
N=C=C=C(C#CCl)N=O>>O=NC1=C=C(Cl)NC#C1,43 ± 2,+26 ± 2
N=C=C=C(C#CCl)N=O>>N#C/C=C(\C#CCl)N=O,69 ± 1,-39 ± 1